Calculated reaction path (gas phase, electronic energies; ±0.8 kcal/mol)

C=C(O)[C@@]1(N)CCC[C@]1(C)O → CC(=O)[C@@]1(N)CCC[C@]1(C)O ([1,3] hydrogen shift)

Start (Å)
C 2.352 -0.108 -0.126
C 1.267 0.337 -0.763
O 1.295 1.434 -1.585
C -0.127 -0.245 -0.677
N -0.824 -0.175 -1.965
C -0.130 -1.687 -0.147
C -0.251 -1.604 1.389
C -0.499 -0.121 1.710
C -0.986 0.491 0.406
C -0.929 2.006 0.377
O -2.327 0.058 0.225
H 3.305 0.394 -0.231
H 2.306 -0.973 0.513
H 2.185 1.794 -1.588
H -0.583 -0.975 -2.533
H -0.538 0.650 -2.476
H 0.747 -2.235 -0.484
H -1.010 -2.179 -0.560
H 0.645 -1.972 1.887
H -1.083 -2.216 1.728
H 0.422 0.371 2.022
H -1.245 0.027 2.488
H 0.077 2.377 0.563
H -1.267 2.387 -0.587
H -1.596 2.391 1.147
H -2.432 -0.023 -0.735

Saddle point (Å), 56 kcal/mol above the start
C 2.346 0.264 0.013
C 1.189 0.411 -0.795
O 1.428 1.313 -1.688
C -0.174 -0.218 -0.733
N -0.880 -0.071 -2.002
C -0.112 -1.680 -0.269
C -0.155 -1.657 1.273
C -0.506 -0.211 1.673
C -1.026 0.449 0.406
C -0.986 1.965 0.414
O -2.354 -0.006 0.220
H 3.179 -0.116 -0.576
H 2.313 -0.121 1.022
H 2.410 1.442 -0.880
H -0.663 -0.849 -2.611
H -0.566 0.767 -2.476
H 0.773 -2.181 -0.659
H -0.993 -2.186 -0.661
H 0.800 -1.959 1.699
H -0.906 -2.354 1.634
H 0.374 0.325 2.030
H -1.265 -0.158 2.450
H 0.016 2.342 0.616
H -1.319 2.361 -0.546
H -1.662 2.331 1.185
H -2.487 -0.002 -0.740

Product (Å), -11 kcal/mol from the start
C 2.331 0.259 -0.089
C 1.144 0.563 -0.971
O 1.251 1.382 -1.860
C -0.185 -0.176 -0.774
N -0.971 -0.112 -2.002
C -0.001 -1.620 -0.278
C -0.105 -1.598 1.263
C -0.468 -0.155 1.653
C -1.020 0.477 0.386
C -1.014 1.994 0.380
O -2.343 -0.007 0.243
H 2.970 -0.439 -0.631
H 2.069 -0.197 0.860
H 2.895 1.173 0.069
H -0.814 -0.940 -2.560
H -0.655 0.681 -2.551
H 0.937 -2.051 -0.630
H -0.810 -2.217 -0.696
H 0.822 -1.917 1.735
H -0.883 -2.285 1.589
H 0.402 0.401 2.000
H -1.220 -0.109 2.439
H -0.015 2.397 0.554
H -1.373 2.372 -0.577
H -1.678 2.356 1.163
H -2.491 -0.029 -0.716

Changing bonds at start, saddle and product (Å; atoms numbered as listed): O3–H14 0.96, 1.28, 2.54; C1–H14 2.40, 1.48, 1.09